Easiest reactions found, calculated (electronic energies, gas phase; reactants and products apart; closed-shell steps only; machine-learned potential)

Reactions of CC/C(C)=C/N1CC1S

| product | barrier (kcal/mol) | reaction energy (kcal/mol) |
|---|---|---|
| CCC(C)/C=N/CC=S | 21.8 ± 0.6 | -15.2 ± 0.6 |
| CCC(C)/C=N\CC=S | 27.6 ± 0.6 | -12.6 ± 0.6 |
| CC/C(C)=C/NCC=S | 30.4 ± 0.6 | -11.8 ± 0.6 |
| CC/C(C)=C/N=C/CS | 43.8 ± 2.1 | -21.8 ± 0.6 |
| C=C(/C=N/C(C)S)CC | 57.2 ± 0.6 | -21.6 ± 0.6 |
| C=C(/C=N/CCS)CC | 58.8 ± 0.6 | -17.5 ± 0.6 |
| CC/C(C)=C/N(C)C=S | 64.9 ± 0.6 | -27.1 ± 0.6 |

* * *

Reactions of CCC1=C=CC(SN)CC1

| product | barrier (kcal/mol) | reaction energy (kcal/mol) |
|---|---|---|
| CC[C@@]12[C-]=C[C@@H](CC1)S[NH2+]2 | 27.9 ± 0.7 | 25.8 ± 0.8 |
| CCC1=C=CC(=S)CC1.N | 56.1 ± 0.7 | 2.9 ± 0.7 |
| C=CC(C=C=CCC)SN | 59.2 ± 0.8 | -4.5 ± 0.7 |

* * *

Reactions of C=C=C/C(CC)=C(\NC)OC

| product | barrier (kcal/mol) | reaction energy (kcal/mol) |
|---|---|---|
| C=C/C=C(CC)\C(=N\C)OC | 23.2 ± 0.8 | -16.7 ± 0.8 |
| C=C(C)/C=C(/CC)C(=N)OC | 57.1 ± 0.8 | -32.0 ± 0.8 |

* * *

Reactions of C/C=C(\CC(C)C)C(C)=N

| product | barrier (kcal/mol) | reaction energy (kcal/mol) |
|---|---|---|
| CCC1(C(C)=N)CC1(C)C | 72.0 ± 2.1 | 7.7 ± 0.7 |
| C/C=C\CC(C)C.CC#N | 98.9 ± 0.7 | 9.6 ± 0.7 |
| C.C/C=C(/C#N)CC(C)C | 100.4 ± 0.7 | 4.0 ± 0.7 |
| CC(=N)[C@@H]1C[C@H](C)C[C@@H]1C | 101.4 ± 0.7 | -10.8 ± 0.7 |

* * *

Reactions of N#C/C(=P/O)C(=O)Cl

| product | barrier (kcal/mol) | reaction energy (kcal/mol) |
|---|---|---|
| N#C/C(P=O)=C(/O)Cl | 5.6 ± 0.6 | 5.1 ± 0.6 |
| Cl.N#CC(=C=O)P=O | 24.8 ± 0.6 | 19.7 ± 0.6 |
| N#CC(=C=O)P(O)Cl | 27.3 ± 0.6 | -7.1 ± 0.6 |
| N#CC1=P2(O)OC12Cl | 30.8 ± 0.6 | 7.3 ± 0.6 |

* * *

Reactions of C=NC(F)Br.CN(C)C1=CC1

| product | barrier (kcal/mol) | reaction energy (kcal/mol) |
|---|---|---|
| CN(C)C1(C/N=C(\F)Br)CC1 | 23.1 ± 0.8 | -49.4 ± 0.8 |

* * *

Reactions of CC=C=CC(C)(C)F

| product | barrier (kcal/mol) | reaction energy (kcal/mol) |
|---|---|---|
| C/C=C(\F)C=C(C)C | 57.1 ± 0.6 | -12.2 ± 0.6 |
| CC#CC=C(C)C.F | 61.6 ± 0.6 | 9.9 ± 0.6 |
| C#CCC.C=C(C)F | 64.9 ± 0.6 | 27.7 ± 0.6 |
| C[C@@H]1C=C[C@@](C)(F)C1 | 108.3 ± 0.6 | -27.2 ± 0.6 |

* * *

Reactions of CCO/C([SiH3])=C(\Cl)C(=O)F

| product | barrier (kcal/mol) | reaction energy (kcal/mol) |
|---|---|---|
| CCOC1([SiH3])OC(F)=C1Cl | 45.4 ± 0.7 | 39.0 ± 0.7 |

* * *

Reactions of CC[C@@]1(OC)NC[C@H]1C

| product | barrier (kcal/mol) | reaction energy (kcal/mol) |
|---|---|---|
| CCC1=NCC1C.CO | 52.4 ± 0.6 | 14.4 ± 0.6 |
| CCC(=O)C(C)CNC | 71.0 ± 0.6 | -20.8 ± 0.6 |

* * *

Reactions of N/N=c1/[nH]cc(O)o1

| product | barrier (kcal/mol) | reaction energy (kcal/mol) |
|---|---|---|
| NN=C=[NH+]/C=C(\[O-])O | 29.8 ± 0.6 | 24.4 ± 0.6 |
| N/N=C(\O)NC=C=O | 62.1 ± 0.6 | 0.9 ± 0.6 |
| NN=C=NCC(=O)O | 65.2 ± 0.6 | -7.6 ± 0.6 |

* * *

Reactions of C=C1C(C)=CP1OCO

| product | barrier (kcal/mol) | reaction energy (kcal/mol) |
|---|---|---|
| C=C=C(C)/C=P/OCO | 28.4 ± 0.6 | 16.9 ± 0.6 |
| C=C1P=CC1C.O=CO | 49.7 ± 0.7 | 13.3 ± 0.6 |
| C=C1C(C)=CP1O.C=O | 50.7 ± 0.6 | 14.6 ± 0.6 |

* * *

Reactions of C/C=C(\O)C#N

| product | barrier (kcal/mol) | reaction energy (kcal/mol) |
|---|---|---|
| CCC(=O)C#N | 69.9 ± 0.4 | -5.5 ± 0.4 |
| C/C=C(\[O-])C#[NH+] | 80.3 ± 0.4 | 47.8 ± 0.4 |
| C=CC(O)=C=N | 96.1 ± 0.5 | 31.8 ± 0.4 |